Calculated relative energies of isomers, kcal/mol (gas phase, electronic energies; best shapes found; ±0.5 kcal/mol)

isomer,energy
CCC/[NH+]=C/N(C)C,0
CC(C=[N+](C)C)CN,12
CC(C=[NH2+])CN(C)C,28

isomer,energy
O=C(O)CC1CC[CH+]CC1,0
O=C(O)CC1C[CH+]CCC1,1
[OH+]=C1C[C@@H]2CCC[C@H](C2)O1,26